Computed reactions, easiest found (gas phase, electronic energies; products apart; machine-learned potential)

Reactant: CC(Br)=C=C1CC1(C)Cl
Product: C=C(Cl)CC#CC(C)Br
Reaction energy: -64 ± 3 kJ/mol
Barrier: 162 ± 3 kJ/mol

Reactant: CC(Br)=C=C1CC1(C)Cl
Product: CC(Br)=C=C=C(C)CCl
Reaction energy: -45 ± 3 kJ/mol
Barrier: 182 ± 9 kJ/mol

Reactant: CC(Br)=C=C1CC1(C)Cl
Product: Br.C=C=C=C1CC1(C)Cl
Reaction energy: +121 ± 3 kJ/mol
Barrier: 237 ± 9 kJ/mol

Reactant: CC(Br)=C=C1CC1(C)Cl
Product: C=C(Br)C#CCC(C)Cl
Reaction energy: -70 ± 3 kJ/mol
Barrier: 247 ± 3 kJ/mol

Reactant: CC(Br)=C=C1CC1(C)Cl
Product: C=C(Br)C#CC(C)(C)Cl
Reaction energy: -64 ± 3 kJ/mol
Barrier: 256 ± 3 kJ/mol

Reactant: CC(Br)=C=C1CC1(C)Cl
Product: C=C1CC1=C=C(C)Br.Cl
Reaction energy: +115 ± 3 kJ/mol
Barrier: 262 ± 3 kJ/mol